CCC1=CC(=O)C=CC1=O with 6 partners: lowest computed barriers found (gas phase, electronic energies; relative to separate molecules; machine-learned potential, ±0.8 kcal/mol)

| partner | products | barrier (kcal/mol) | reaction energy (kcal/mol) |
|---|---|---|---|
| dimethylborane | CCC1=CC(=O)C(B(C)C)CC1=O | 6 | -30 |
| 1,3-butadiene | CCC1=CC(=O)[C@H]2CC=CC[C@H]2C1=O | 15 | -40 |
| phosphaethene | C/C=C1/C(=O)C=CC(=O)C1PC | 15 | -27 |
| vinyl alcohol | CCC1(CC=O)CC(=O)C=CC1=O | 27 | -26 |
| hydrazine | CCC1=CC(=O)C=CC1(O)NN | 30 | -9 |
| formic acid | CCC1(OC=O)CC(=O)C=CC1=O | 36 | -7 |